Addition, calculated (gas phase, no zero-point energy; relative to separate molecules; closed-shell steps only; machine-learned potential, ±3 kJ/mol)

reaction energy in kJ/mol
NO.O=C(O)CN=C=S → NOC(=S)NCC(=O)O: -89
C1=CCC=C1.CC(=O)OCN=C=S → CC(=O)OCNC(=S)C1C=CC=C1: -83
CS(=O)CN=C=S.F → CS(=O)C/N=C(\F)S: 17
C=CCCN=C=S.F → FCCCCN=C=S: -50
BO.C[Si](C)(C)CN=C=S → BO/C(S)=N\C[Si](C)(C)C: 25
CCO.O=CCN=C=S → CCO/C(S)=N\CC=O: -8
CC(=S)OCO.CC/C=C(/C)Br → C=C(OCO)SC(C)(Br)CCC: -3
CS(=O)(=O)CN=C=S.NN → CS(=O)(=O)C/N=[C-]/S[NH2+]N: 211
COCN=C=S.Cl → COCNC(=S)Cl: -39
CCO.NCN=C=S → CCO/C(S)=N\CN: 5
C=P.CC(=O)CCN=C=S → C=C(CCN=C=S)OCP: -5
N#CCCN=C=S.O=CO → N#CC/C=N/C(=S)C(O)O: 61
N#CCCN=C=S.O=CO → N#CCC/N=C(/S)C(=O)O: -14
C=CCN=C=S.CCO → CCOC(C)CN=C=S: -89
C=CC=C.CS(=O)CN=C=S → C=CCCO[S+]([CH2-])CN=C=S: 67